Isomers by computed energy, kJ/mol (gas phase, electronic energies; best shapes found; ±2 kJ/mol)

CC(F)=C=CC=O < CC(=C=CF)C=O < C#CC(C)(F)C=O < CC1OC=C=C1F < CC1=C=COC1F
0, 7, 22, 131, 162